Loss of acetaldehyde: 6 computed examples (gas phase, no zero-point energy; products apart; closed-shell steps only; ±0.03 eV)

barrier, reaction energy in eV
C[C@H](O)O[C@@H](N)C(=N)C(=N)F>>CC=O.N=C(F)C(=N)C(N)O  2.16  0.58
CC(=O)C(C)(C)NCS>>CC(C)=[NH+]C[S-].CC=O  2.47  1.86
CC(=O)N(C)C(N)F>>C=NC(N)F.CC=O  3.94  1.63
CC/C(S)=N/C(C)O>>CC=O.CCC(=N)S  1.96  0.61
C=COC(N)=S>>CC=O.N=C=S  2.19  0.28
CO[C@](C)(N=N)[C@@H](C)O>>CC=O.CO/C(C)=N/N  1.90  0.11